Calculated relative energies of isomers, kJ/mol (electronic energies, gas phase; best shapes found; ±3 kJ/mol)

C1CC2(COC2)NS1  0
NC1(CC=S)COC1  7
[NH3+]C1(CC=S)[CH-]OC1  317

---

CN/C(C)=C(\C=O)SC  0
CNC(C)(C)C(=S)C=O  62
CNC(C)(C)[C-]1C2O[S+]12  174

---

O=[N+]([O-])NC/C=C\CC(F)(F)F  0
[O-]/[N+](O)=N\C/C=C\CC(F)(F)F  35
C=CC(CC(F)(F)F)O[N+](=N)[O-]  61
N=[N+]([O-])OC/C=C\CC(F)(F)F  64

---

C=CC/C(F)=N/N  0
N=NC[C@@H]1C[C@H]1F  88
NN1C[C@@H]2C[C@@]21F  163